Calculated reactions, lowest barriers found (gas phase, no zero-point energy; products apart)

# CN=C=C=C(C)C(C)Br
1. Br.C=CC(C)=C=C=NC; activation energy 49.1 ± 2.1 kcal/mol, reaction energy 19.5 ± 0.7 kcal/mol
2. C=N[C]/C=C(/C)C(C)Br; activation energy 54.5 ± 0.7 kcal/mol, reaction energy 6.0 ± 0.6 kcal/mol
3. C/C(C#N)=C(/C)C(C)Br; activation energy 57.0 ± 2.1 kcal/mol, reaction energy -44.8 ± 0.6 kcal/mol
4. C=CBr.CC#C/C=N/C; activation energy 58.2 ± 0.6 kcal/mol, reaction energy 23.5 ± 0.6 kcal/mol
5. C=C(C#CNC)C(C)Br; activation energy 67.8 ± 0.6 kcal/mol, reaction energy 1.8 ± 0.7 kcal/mol
# C[C@]1(S)C[C@@](N)(O)N1
1. C[C@]1([S-])C[C@@](N)(O)[NH2+]1; activation energy 29.6 ± 0.6 kcal/mol, reaction energy 11.0 ± 0.6 kcal/mol
2. CC(N)(S)CC(=N)O; activation energy 52.7 ± 0.6 kcal/mol, reaction energy -13.3 ± 0.6 kcal/mol
3. CC(=S)NC(C)(N)O; activation energy 72.6 ± 0.6 kcal/mol, reaction energy -17.2 ± 0.6 kcal/mol